Calculated reactions, lowest barriers found (electronic energies, gas phase; relative to separate molecules; closed-shell steps only; ±2 kJ/mol)

reaction, reaction energy, barrier (kJ/mol)
C#CCC=N.CS -> C=C(CC=N)SC | -158 | 223
C#CCC=N.CS -> C#CCCNSC | -37 | 307
CS.N=CC1CC1 -> NC(CS)C1CC1 | -76 | 354